Calculated barriers (electronic energies, gas phase; relative to separate molecules; closed-shell steps only)

reactant: CCC(C)(C(=O)Br)/C([NH2:1])=[CH:2]\N
product: CCC(C)(C(=O)Br)C(=[NH:1])[CH2:2]N
bonds: broken N1–H3; formed C2–H3
barrier: 256 ± 3 kJ/mol

reactant: C[CH2:1][C:2](C)(C(=O)Br)/C(N)=C\[NH2:3]
product: C/[C:2](C(=O)Br)=C(\N)C=[NH:3].C[CH3:1]
bonds: broken C1–C2, N3–H4; formed C1–H4
barrier: 285 ± 9 kJ/mol

reactant: CCC(C)(C(=O)Br)/[C:1](N)=C\[NH2:2]
product: CC[C@@](C)(C(=O)Br)[C@H:1](N)C=[NH:2]
bonds: broken N2–H3; formed C1–H3
barrier: 292 ± 3 kJ/mol

---

reactant: CC1=[N:1]CC(S[NH2:2])C(=O)C1=N
product: CC1=C([NH-])C(=O)C([S+]=[NH:2])C[NH:1]1
bonds: broken N2–H3; formed N1–H3
barrier: 196 ± 9 kJ/mol

reactant: CC1=NCC(S[NH2:1])[C:2](=[O:3])C1=N
product: CC1=NC[C@@H]2S[NH:1][C@@:2]2([OH:3])C1=N
bonds: broken N1–H4; formed N1–C2, O3–H4
barrier: 298 ± 3 kJ/mol

reactant: CC1=NC[CH:1]([S:2]N)[C:3](=[O:4])C1=N
product: CC1=NC[C-:1]2[S+:2](N)[C:3]2([OH:4])C1=N
bonds: broken C1–H5; formed S2–C3, O4–H5
barrier: 314 ± 3 kJ/mol

reactant: N=C1C(=O)C(SN)C[N:2]=C1[CH3:1]
product: N=C1C(=O)C(SN)C[NH:2]C1=[CH2:1]
bonds: broken C1–H3; formed N2–H3
barrier: 315 ± 3 kJ/mol

---

reactant: C#CNC1=[CH:3][NH:4]1.N[C:1](CCl)=[S:2]
product: C#CNC1=[N:4][C@@H:3]1[C@@:1](N)(CCl)[SH:2]
bonds: broken N4–H5; formed C1–C3, S2–H5
barrier: -9 ± 3 kJ/mol

reactant: C(#[CH:3])[NH:4]C1=CN1.N[C:1](CCl)=[S:2]
product: N[C:1](CCl)([SH:2])[CH:3]=C=[N:4]C1=CN1
bonds: broken N4–H5; formed C1–C3, S2–H5
barrier: 101 ± 3 kJ/mol

---

reactant: C=C(C)[CH2:1]/C(N)=[CH:2]/OCC
product: C=C(C)/[CH:1]=C(\N)[CH2:2]OCC
bonds: broken C1–H3; formed C2–H3
barrier: 293 ± 3 kJ/mol

reactant: CCO/[CH:4]=C(\N)[CH2:3][C:2](C)=[CH2:1]
product: CCO[CH2:4]C(N)=[CH2:3].C[C:2]#[CH:1]
bonds: broken C1–H5, C2–C3; formed C4–H5
barrier: 303 ± 3 kJ/mol

reactant: CCO/[CH:4]=[C:3](\N)CC(=[CH2:1])[CH3:2]
product: CCO[C@H:4]1[CH2:1]C(=[CH2:2])C[C@@H:3]1N
bonds: broken C2–H5; formed C1–C4, C3–H5
barrier: 303 ± 9 kJ/mol

reactant: CCO/[CH:4]=[C:3](\N)[CH2:2]C(C)=[CH2:1]
product: CCO[C@@H:4]1[CH2:1]C(C)=[CH:2][C@@H:3]1N
bonds: broken C2–H5; formed C1–C4, C3–H5
barrier: 308 ± 3 kJ/mol

reactant: CCO/C=C(\N)[CH2:2]C(C)=[CH2:1]
product: CCO/C=C(\N)[CH:2]=C(C)[CH3:1]
bonds: broken C2–H3; formed C1–H3
barrier: 326 ± 3 kJ/mol

reactant: CCO/[CH:3]=[C:2](\N)CC(C)=[CH2:1]
product: CCO[C@@H:3]1[CH:1]=C(C)C[C@H:2]1N
bonds: broken C1–H4; formed C1–C3, C2–H4
barrier: 443 ± 9 kJ/mol

---

reactant: CC(=C/[NH2:2])/C=[CH:1]/CS
product: C/C(C=[NH:2])=C/[CH2:1]CS
bonds: broken N2–H3; formed C1–H3
barrier: 136 ± 2 kJ/mol

reactant: CC(=C/N)/C=[CH:1]/C[SH:2]
product: C/C(C=[NH2+])=C\[CH2:1]C[S-:2]
bonds: broken S2–H3; formed C1–H3
barrier: 200 ± 9 kJ/mol

reactant: CC(=C/N)/[CH:1]=[CH:2]/C[SH:3]
product: C/C(=C/N)[CH2:1][CH:2]1C[S:3]1
bonds: broken S3–H4; formed C1–H4, C2–S3
barrier: 237 ± 2 kJ/mol

reactant: CC(/C=[CH:1]/C[SH:2])=[CH:3]/N
product: C/C(=C\[CH:1]1C[S:2]1)[CH2:3]N
bonds: broken S2–H4; formed C1–S2, C3–H4
barrier: 256 ± 2 kJ/mol

---

reactant: C#C[CH2:1][C@H:2](O[C@H](C)CSN)[NH2:3]
product: C#C/[CH:1]=[CH:2]/OC(C)CSN.[NH3:3]
bonds: broken C1–H4, C2–N3; formed N3–H4
barrier: 279 ± 3 kJ/mol

reactant: C[C@H:3](CSN)O[C@H](N)C[C:2]#[CH:1]
product: C[C@:3]1(CSN)O[C@H](N)C[C:2]1=[CH2:1]
bonds: broken C3–H4; formed C1–H4, C2–C3
barrier: 301 ± 9 kJ/mol